Isomers, calculated energies in eV (electronic energies, gas phase; best shapes found; machine-learned potential)

C=C(C)/N=C(\Br)OC  0.00
COC1(Br)CC(C)=N1  0.29 ± 0.02
C=C1CC(Br)(OC)N1  0.45 ± 0.02

O[C@H]1CC[C@]12C=CC=N2  0.00
CC[C@H]1O[C@]12C=CC=N2  0.40 ± 0.09
CCC(O)C1=CC=C=N1  2.66 ± 0.09
CCC([O-])C1=[N+]=C=CC1  3.92 ± 0.09

CCCCC1CC=C(CBr)S1  0.00
CCCCC/C=C\C(=S)CBr  0.78 ± 0.03
CCC/C=C/CCC(=S)CBr  0.80 ± 0.03

CNC1=N[C@](C)(O)S[C@@H]1C  0.00
CN/C(=N/C(C)=O)C(C)S  0.06 ± 0.03
CN[C@H]1N=C(C)OC[C@@H]1S  0.64 ± 0.03

NC(F)(C=O)C(=O)Cl  0.00
N/C(F)=C(/Cl)OC=O  0.48 ± 0.02
N[C@]1(C(=O)Cl)O[C@@H]1F  0.58 ± 0.02

C1C[C@H]2S[C@H]2CS1  0.00
C=CC1CSCS1  0.21 ± 0.02
C/C=C/CSC=S  0.55 ± 0.02
C/C=C\CSC=S  0.55 ± 0.02
C=CC(=C)SCS  0.89 ± 0.02
C=C=CCSCS  1.54 ± 0.02
C=CC1CS[S+]1[CH2-]  2.11 ± 0.02